Computed barriers for different R in [R]COP(=O)(OC)OC (gas phase, electronic energies; products apart; closed-shell steps only; lowest routes found; ±3 kJ/mol)

R = methoxymethyl: COCCOP(=O)(OC)OC → COCC=O.CO[PH](=O)OC

| R | barrier (kJ/mol) | reaction energy (kJ/mol) |
|---|---|---|
| bromo | 381 | 141 |
| chloro | 398 | 142 |
| 4-methoxyphenyl | 400 | 149 |
| isopropyl | 404 | 170 |
| ethynyl | 410 | 171 |
| cyano | 418 | 188 |
| trifluoromethyl | 425 | 201 |
| tert-butyl | 425 | 171 |
| methoxymethyl | 449 | 180 |